Computed reactions and barriers (electronic energies, gas phase; relative to separate molecules; products apart, ions in contact; closed-shell steps only)

NCO[C@@H](N)[C@H:1]([OH:2])[F:3]>>NCOC(N)[CH:1]=[O:2].[FH:3]
broken C1–F3, O2–H4; formed F3–H4
Ea = 50.0 ± 0.6 kcal/mol, energy change 14.7 ± 0.6 kcal/mol

NCO[C@@H:1](N)[C@H:2](O)[F:3]>>NCO/[C:1](N)=[CH:2]/O.[FH:3]
broken C1–H4, C2–F3; formed F3–H4
Ea = 55.3 ± 0.6 kcal/mol, energy change 19.0 ± 0.6 kcal/mol

N[C@@H]([C@H](O)F)[O:3][CH2:2][NH2:1]>>N[C@@H]([C@H](O)F)[OH:3].[NH:1]=[CH2:2]
broken N1–H4, C2–O3; formed O3–H4
Ea = 58.8 ± 0.6 kcal/mol, energy change 16.4 ± 0.6 kcal/mol

NC[O:1][C@@H:2](N)[C@H:3](O)F>>N/[CH:2]=[C:3](\O)F.NC[OH:1]
broken O1–C2, C3–H4; formed O1–H4
Ea = 71.9 ± 0.6 kcal/mol, energy change 22.1 ± 0.6 kcal/mol


C/N=[C:1]1/C(C)=C[N:2]1NC>>CN=[C:1]=C(C)/C=[N:2]/NC
broken C1–N2
Ea = 16.5 ± 0.6 kcal/mol, energy change -11.7 ± 0.6 kcal/mol

C/N=C1/[C:1](C)=C[N:2]1[NH:3][CH3:4]>>C/N=C1/[CH:1](C)C=[N:2]1.[NH:3]=[CH2:4]
broken N2–N3, C4–H5; formed C1–H5
Ea = 40.3 ± 0.8 kcal/mol, energy change -6.7 ± 0.6 kcal/mol


CN=[C:1]=C(C)[NH:2][NH:3][CH3:4]>>C/N=[CH:1]\C(C)=[NH:2].[NH:3]=[CH2:4]
broken N2–N3, C4–H5; formed C1–H5
Ea = 40.3 ± 0.7 kcal/mol, energy change -15.9 ± 0.6 kcal/mol

CN=[C:1]=C(C)[NH:2]NC>>C/N=[CH:1]/C(C)=[N:2]/NC
broken N2–H3; formed C1–H3
Ea = 42.3 ± 0.6 kcal/mol, energy change -28.4 ± 0.6 kcal/mol

CN=[C:1]=C(C)[NH:2][NH:3]C>>C/N=[C:1](/C(C)=[NH:2])[NH:3]C
broken N2–N3; formed C1–N3
Ea = 47.0 ± 2.1 kcal/mol, energy change -49.9 ± 0.6 kcal/mol


CN(C(F)=[CH2:1])[OH:2].Cl[C@@:6]12C[C@@H:5]1[N:4]2[Cl:3]>>C/[N+](=C(\F)[CH2:1][CH:5]1C[C:6](Cl)=[N:4]1)[O-:2].[ClH:3]
broken O2–H7, Cl3–N4, C5–C6; formed C1–C5, H7–Cl3
Ea = -0.4 ± 0.9 kcal/mol, energy change -68.3 ± 0.9 kcal/mol


CC1=[CH:4]CC[CH:3]1[PH:2][CH3:1]>>CC1=[CH:3]CC[CH2:4]1.[CH2:1]=[PH:2]
broken C1–H5, P2–C3; formed C4–H5
Ea = 46.1 ± 0.6 kcal/mol, energy change 30.1 ± 0.6 kcal/mol

C[PH:1]C1CC[CH:2]=[C:3]1C>>C[P:1]1[C@H]2CC[C@@H:2]1[C@@H:3]2C
broken P1–H4; formed P1–C2, C3–H4
Ea = 57.1 ± 2.1 kcal/mol, energy change 5.1 ± 0.6 kcal/mol

CC1=CC[CH2:3][CH:2]1[PH:1]C>>CC1=CC[CH:3]=[CH:2]1.C[PH2:1]
broken P1–C2, C3–H4; formed P1–H4
Ea = 61.3 ± 0.6 kcal/mol, energy change 23.2 ± 0.6 kcal/mol

C[C:3]1=[CH:2]CCC1P[CH3:1]>>C[C@@H:3]1[C@@H]2CC[C@H:2]1[CH2:1]P2
broken C1–H4; formed C1–C2, C3–H4
Ea = 97.7 ± 0.6 kcal/mol, energy change -9.8 ± 0.6 kcal/mol


C[C:1](C)([NH2:2])[O:3]/N=C(\O)CS>>C[C:1](C)=[NH:2].O/C(CS)=N\[OH:3]
broken C1–O3, N2–H4; formed O3–H4
Ea = 41.7 ± 0.7 kcal/mol, energy change 18.7 ± 0.7 kcal/mol

CC(C)(N)[O:1]/[N:2]=C(/C[SH:4])[OH:3]>>C1C(=[O:3])[NH:2][S:4]1.CC(C)(N)[OH:1]
broken O1–N2, O3–H5, S4–H6; formed O1–H5, N2–S4, N2–H6
Ea = 53.7 ± 0.7 kcal/mol, energy change -5.8 ± 0.7 kcal/mol

C[C:1](C)([NH2:2])[O:3]/N=[C:4](\O)CS>>C[C:1](C)=[NH:2].O[CH:4](CS)N=[O:3]
broken C1–O3, N2–H5; formed C4–H5
Ea = 57.1 ± 0.7 kcal/mol, energy change 41.7 ± 0.7 kcal/mol

C[C:2](N)([CH3:1])[O:3]/N=[C:4](\O)CS>>C[C:2](N)=[CH2:1].O[CH:4](CS)N=[O:3]
broken C1–H5, C2–O3; formed C4–H5
Ea = 60.8 ± 0.7 kcal/mol, energy change 45.5 ± 0.7 kcal/mol

C[C:1](C)(N)[O:2]/N=C(/CS)[OH:3]>>C[CH:1](C)N.SCC(N=[O:2])=[O:3]
broken C1–O2, O3–H4; formed C1–H4
Ea = 65.7 ± 0.7 kcal/mol, energy change 46.4 ± 2.1 kcal/mol

CC(C)(N)O/N=[C:1](\[OH:2])[CH2:3]S>>CC(C)(N)ON=[C:1]=[CH:3]S.[OH2:2]
broken C1–O2, C3–H4; formed O2–H4
Ea = 89.3 ± 0.7 kcal/mol, energy change 42.4 ± 0.7 kcal/mol


C/[C:1](BN)=C\[NH2:2].C1SCC1[N:4]=[S:3]>>C[C:1](BN)(C=[NH:2])[S:3][NH:4]C1CSC1
broken N2–H5; formed C1–S3, H5–N4
Ea = -6.7 ± 0.9 kcal/mol, energy change -34.6 ± 0.9 kcal/mol

C1SCC1[N:4]=[S:3].NB/C([CH3:1])=[CH:2]/N>>NBC(=[CH2:1])[CH:2](N)[S:3][NH:4]C1CSC1
broken C1–H5; formed C2–S3, H5–N4
Ea = 1.5 ± 0.8 kcal/mol, energy change -29.6 ± 0.9 kcal/mol

C/[C:1](BN)=[CH:2]\N.C1SC[CH:4]1N=[S:3]>>C[C@@H:1](BN)[C@@H:2](N)[S:3]N=[C:4]1CSC1
broken C4–H5; formed C1–H5, C2–S3
Ea = 7.5 ± 0.9 kcal/mol, energy change -39.6 ± 0.8 kcal/mol

C/C(B[NH2:1])=C\N.S=N[CH:2]1CSC1>>C/C(B[NH3+:1])=C\N.[S-]N=[C:2]1CSC1
broken C2–H3; formed N1–H3
Ea = 50.8 ± 0.9 kcal/mol, energy change 4.5 ± 0.9 kcal/mol


C=C(C)c1c(=S)[nH][nH:2][c:1]1C>>C=C(C)C1=C([S-])[NH+]=[N:2][CH:1]1C
broken N2–H3; formed C1–H3
Ea = 47.5 ± 0.7 kcal/mol, energy change 28.3 ± 2.1 kcal/mol

C=C(C)c1c(C)[nH:1][nH:2]c1=[S:3]>>C=C(C)/C(C(C)=[NH:1])=C1/[NH:2][S:3]1
broken N1–N2; formed N2–S3
Ea = 48.2 ± 0.7 kcal/mol, energy change 36.3 ± 0.7 kcal/mol

C=C(C)c1c(C)[nH:1][nH:2]c1=S>>C=C(C)C1=C([S-])[NH2+:2][N:1]=C1C
broken N1–H3; formed N2–H3
Ea = 53.1 ± 0.7 kcal/mol, energy change 18.4 ± 0.7 kcal/mol

C=C(C)[c:1]1c(C)[nH:2][nH:3]c1=[S:4]>>C=C(C)[C:1]1(C(C)=[NH:2])C(=[NH:3])[S:4]1
broken N2–N3; formed C1–S4
Ea = 62.2 ± 2.1 kcal/mol, energy change 14.4 ± 0.7 kcal/mol

C=C(C)c1c(C)[nH:1][nH]c1=[S:2]>>C=C(C)c1c([SH:2])[nH][n:1]c1C
broken N1–H3; formed S2–H3
Ea = 80.9 ± 0.7 kcal/mol, energy change -7.8 ± 0.7 kcal/mol